Reactions found by calculation (gas phase, electronic energies; reactants and products apart; ±0.6 kcal/mol)

N=[C:2](C#[CH:1])[C:3]1=[N:4][CH2:5]1>>N=[C:2]=C=[CH:1][CH2:5][C:3]#[N:4]
broken C2–C3, N4–C5; formed C1–C5
barrier 34.2 kcal/mol; ΔE -35.1 kcal/mol

N=C(C#[CH:1])C1=N[CH2:2]1>>[NH-]C(=C=[CH2:1])C1=[N+]=[CH:2]1
broken C2–H3; formed C1–H3
barrier 66.0 kcal/mol; ΔE +53.9 kcal/mol

C#CC(C1=N[CH2:2]1)=[NH:1]>>C#C/C(=C1N=[CH:2]\1)[NH2:1]
broken C2–H3; formed N1–H3
barrier 89.1 kcal/mol; ΔE +15.0 kcal/mol

C[C:1]1=C([OH:2])CC1.N1[C@H]2[Si@@H]1[C:4]2=[S:3]>>C[C@:1]1([C@@:4]2([SH:3])[C@H]3N[Si@H]32)CCC1=[O:2]
broken O2–H5; formed C1–C4, H5–S3
barrier -1.0 kcal/mol; ΔE -45.1 kcal/mol

C[C:1]1=C([OH:2])CC1.N1[C@H]2[Si@@H]1[C:4]2=[S:3]>>C[C@:1]1([S:3][C@@H:4]2[C@H]3N[Si@H]32)CCC1=[O:2]
broken O2–H5; formed C1–S3, H5–C4
barrier 6.9 kcal/mol; ΔE -46.7 kcal/mol

F[C:2](F)=N[CH3:1].[SiH3][C:3]1=[N:4]C1>>F[C:2](F)(N=[CH2:1])[N:4]1C[CH:3]1[SiH3]
broken C1–H5; formed C2–N4, H5–C3
barrier 18.7 kcal/mol; ΔE -27.5 kcal/mol

C[N:1]=[C:2](F)F.[SiH3]C1=[N:3][CH2:4]1>>C[NH:1][C:2](F)(F)[N:3]1C([SiH3])=[CH:4]1
broken C4–H5; formed N1–H5, C2–N3
barrier 38.0 kcal/mol; ΔE +3.2 kcal/mol

C1N=C1[SiH3:3].C[N:1]=[C:2](F)F>>C[N:1]([CH:2](F)F)[SiH2:3]C1=NC1
broken Si3–H4; formed N1–Si3, C2–H4
barrier 46.3 kcal/mol; ΔE -41.4 kcal/mol

C=C[C:1]1=C(C)[NH:2]1.NS[C:3]1=[CH:4]C1>>C=C[C:1]1([C:3]2(SN)C[CH2:4]2)C(C)=[N:2]1
broken N2–H5; formed C1–C3, H5–C4
barrier 7.5 kcal/mol; ΔE -79.2 kcal/mol

C=C[C:1]1=C([CH3:2])N1.NS[C:3]1=[CH:4]C1>>C=C[C:1]1([C:3]2(SN)C[CH2:4]2)NC1=[CH2:2]
broken C2–H5; formed C1–C3, H5–C4
barrier 21.6 kcal/mol; ΔE -70.6 kcal/mol

C=C[C:1]1=C([CH3:2])N1.NS[C:3]1=[CH:4]C1>>C=C[C@:1]1([C@H:4]2C[C@@H:3]2SN)NC1=[CH2:2]
broken C2–H5; formed C1–C4, H5–C3
barrier 21.6 kcal/mol; ΔE -69.9 kcal/mol

C/[C:4](S)=C/[S:3][CH2:2][CH3:1]>>C[CH:4](S)C=[S:3].[CH2:1]=[CH2:2]
broken C1–H5, C2–S3; formed C4–H5
barrier 51.1 kcal/mol; ΔE +28.7 kcal/mol

CCS/C=[C:1](/[CH3:2])[SH:3]>>CCSC=[C:1]=[S:3].[CH4:2]
broken C1–C2, S3–H4; formed C2–H4
barrier 102.8 kcal/mol; ΔE +24.9 kcal/mol

N/C=[C:1]1/[CH2:2][CH:3]1[Br:4]>>N/C=[C:1](/[CH:3]=[CH2:2])[Br:4]
broken C1–C2, C3–Br4; formed C1–Br4
barrier 50.9 kcal/mol; ΔE -23.4 kcal/mol